Calculated reaction energies (gas phase, electronic energies; relative to separate molecules; ±2 kJ/mol)

C#N.C/N=C/CN
- CN(C=N)/C=C/N: reaction energy -60 kJ/mol  (addition)
- C=NC(CN)N=C: reaction energy -4 kJ/mol  (addition)
- C/N=C/CNC=N: reaction energy -67 kJ/mol  (addition)
C#N.C=CCCN=C
- C=NC/C=C/CC=N: reaction energy -38 kJ/mol  (addition)
- C=NC/C=C\CC=N: reaction energy -33 kJ/mol  (addition)
- C=CC/C=N/CN=C: reaction energy -21 kJ/mol  (addition)
- C=NC/C=C/CN=C: reaction energy -4 kJ/mol  (addition)
- [C-]#[N+]C(C)CCN=C: reaction energy -52 kJ/mol  (addition)